Computed reactions, easiest found (gas phase, no zero-point energy; reactants and products apart; closed-shell steps only; from a machine-learned potential)

reaction, barrier, reaction energy (kcal/mol)
CSN1SCCC1=S >> CSSC1=NSCC1  36.9 ± 0.6  -12.2 ± 0.6
CSN1SCCC1=S >> C=S.SC1=NSCC1  39.2 ± 0.6  19.6 ± 0.6
CSN1SCCC1=S >> CSN1SCC=C1S  61.2 ± 0.6  14.1 ± 0.6
COC1=C(C)CCON1 >> C=C(C)C(=N)OC.C=O  37.7 ± 2.1  -17.5 ± 0.7
COC1=C(C)CCON1 >> C[OH+]C1=C(C)CCO[N-]1  65.4 ± 0.6  62.2 ± 0.6
COC1=C(C)CCON1 >> C=C/C(C)=C(\NO)OC  66.0 ± 2.1  9.8 ± 0.6
C[C@]1(N)CO[C@]1(C)Br >> Br.C=C1OCC1(C)N  33.3 ± 0.6  21.1 ± 0.6
C[C@]1(N)CO[C@]1(C)Br >> CC(=O)C(C)(N)CBr  54.7 ± 0.6  -20.8 ± 0.6
C[C@]1(N)CO[C@]1(C)Br >> C=C(C)N.CC(=O)Br  58.3 ± 0.6  -5.5 ± 0.6
C[C@]1(N)CO[C@]1(C)Br >> C=C1COC1(C)Br.N  76.3 ± 0.6  20.1 ± 0.6
C=CC(=C)OC.Fc1ccc[nH]1 >> C=C(OC)[C@H]1C[C@H]2C=C[C@]1(F)N2  25.4 ± 0.8  -10.1 ± 0.8
C=CC(=C)OC.Fc1ccc[nH]1 >> COC1=CC[C@H]2C=CN[C@@]2(F)C1  32.8 ± 0.9  -25.8 ± 0.9
C=CC(=C)OC.Fc1ccc[nH]1 >> C=CC(C)(OC)n1cccc1F  39.9 ± 1.0  -14.4 ± 0.8
C=CC(=C)OC.Fc1ccc[nH]1 >> C=CC(Cn1cccc1F)OC  78.7 ± 0.9  -12.8 ± 0.8
O=C(CCO)SCc1ccc(F)cc1 >> C=C(O)SCc1ccc(F)cc1.C=O  46.8 ± 1.0  41.1 ± 1.0
O=C(CCO)SCc1ccc(F)cc1 >> C=C1C=CC(F)=CC1OC(=S)CCO  59.7 ± 1.0  44.6 ± 1.0
N#Cc1ccc[nH]1.S >> N=C(S)c1ccc[nH]1  43.7 ± 0.6  -10.3 ± 0.6
N#Cc1ccc[nH]1.S >> N#CC1=CCC(S)N1  49.7 ± 0.6  5.4 ± 0.6
N#Cc1ccc[nH]1.S >> N#CC1(S)CC=CN1  53.7 ± 0.6  10.6 ± 0.6
N#Cc1ccc[nH]1.S >> N#CC1=CC(S)CN1  53.7 ± 2.1  7.2 ± 0.6
N#Cc1ccc[nH]1.S >> N=C=C1NC=CC1S  62.4 ± 0.6  35.4 ± 0.6
CC1=C(F)C(=N)CCC1 >> N=C1CCC[C@H]2C[C@@]12F  77.0 ± 2.1  15.2 ± 0.6
CC1=C(F)C(=N)CCC1 >> CC1=CCCC(N)=C1F  78.8 ± 0.6  4.8 ± 0.6
CC1=C(F)C(=N)CCC1 >> CCC/C(C)=C(/F)C#N  106.5 ± 0.7  10.6 ± 0.6
CC1=C(F)C(=N)CCC1 >> CC/C=C(/C)C(F)=C=N  121.8 ± 0.6  42.6 ± 0.6
O=CO.OCCc1ccc[nH]1 >> O=COC1(CCO)CC=CN1  30.0 ± 0.8  8.1 ± 0.8
O=CO.OCCc1ccc[nH]1 >> OC(O)OCCc1ccc[nH]1  38.5 ± 0.8  -0.4 ± 0.8
O=CO.OCCc1ccc[nH]1 >> OC/C=C1/NC=CC1C(O)O  43.7 ± 0.8  20.4 ± 0.8
O=CO.OCCc1ccc[nH]1 >> O=C(O)[C@H]1C=C[C@H](CCO)N1  52.2 ± 0.8  1.2 ± 0.8
CC(=O)Cc1ccc[nH]1.NN >> CC(O)(Cc1ccc[nH]1)NN  22.8 ± 0.8  -16.4 ± 0.8
CC(=O)Cc1ccc[nH]1.NN >> C.NNC(=O)Cc1ccc[nH]1  63.7 ± 0.8  -18.9 ± 0.8
N#CC(S)/C(CO)=C(/O)Cl >> C=C(C(=O)Cl)C(S)C#N.O  24.5 ± 0.7  -5.0 ± 0.7
C1=CCC=C1.Sc1ccc[nH]1 >> S=C1NC=C[C@H]1[C@H]1C=CCC1  16.7 ± 0.8  -17.8 ± 0.8
C1=CCC=C1.Sc1ccc[nH]1 >> S=C1NC=CC1C1CC=CC1  24.8 ± 0.8  -16.3 ± 0.8
C1=CCC=C1.Sc1ccc[nH]1 >> SC1=C[C@H]2[C@@H](N1)[C@@H]1C=C[C@H]2C1  28.6 ± 0.8  -7.5 ± 0.8
C1=CCC=C1.Sc1ccc[nH]1 >> SC1(C2C=CC=C2)CC=CN1  40.0 ± 0.8  -1.2 ± 0.8
C1=CCC=C1.Sc1ccc[nH]1 >> Sc1[nH]ccc1C1C=CCC1  45.9 ± 0.8  -21.1 ± 0.8
C1=CCC=C1.Sc1ccc[nH]1 >> Sc1cccn1C1CC=CC1  65.5 ± 0.9  -16.5 ± 0.8
CSC(=O)CB(O)O >> C=C(OB(O)O)SC  28.2 ± 0.6  -6.5 ± 0.6
CSC(=O)CB(O)O >> CSC1(O)CB(O)O1  47.3 ± 0.6  23.7 ± 0.6
CSC(=O)CB(O)O >> C/[S+]=C(\O)C=[B-](O)O  59.4 ± 0.6  7.7 ± 0.6
CSC(=O)CB(O)O >> CS.O=C=CB(O)O  60.1 ± 0.6  22.4 ± 0.6
CSC(=O)CB(O)O >> CC(=O)SCB(O)O  79.6 ± 0.6  -4.7 ± 0.6